Calculated reactions, lowest barriers found (electronic energies, gas phase; reactants and products apart; closed-shell steps only; machine-learned potential)

Reactions of C=P.CC#CCBr
1. CPC(C)=C=CBr; Ea = 0.62 ± 0.02 eV   reaction energy -1.31 ± 0.02 eV  (addition)
2. CC(=C=CBr)CP; Ea = 0.85 ± 0.02 eV   reaction energy -1.07 ± 0.02 eV  (addition)
3. C=C=C(C)PCBr; Ea = 1.09 ± 0.02 eV   reaction energy -1.27 ± 0.02 eV
4. C=P/C(=C/C)CBr; Ea = 1.29 ± 0.02 eV   reaction energy -1.82 ± 0.02 eV  (addition)
5. CC1=C(CBr)PC1; Ea = 1.71 ± 0.02 eV   reaction energy -1.99 ± 0.02 eV  ([2+2] cycloaddition)
6. CC#CCCPBr; Ea = 1.88 ± 0.03 eV   reaction energy -1.99 ± 0.02 eV

Reactions of CBC.CS(=O)(=O)CBr
1. CB(C)O[SH](C)(=O)CBr; Ea = 1.14 ± 0.03 eV   reaction energy 0.37 ± 0.03 eV  (addition)
2. CBOS(C)(C)(=O)CBr; Ea = 2.09 ± 0.03 eV   reaction energy 0.69 ± 0.03 eV

Reactions of CCCCOC(C)NN
1. C=CCC.CC(O)NN; Ea = 3.23 ± 0.03 eV   reaction energy 0.55 ± 0.03 eV
2. C=CC.COC(C)NN; Ea = 3.98 ± 0.09 eV   reaction energy 1.02 ± 0.03 eV  (loss of propene)
3. C.CCCCO/C=N/N; Ea = 4.41 ± 0.03 eV   reaction energy 0.32 ± 0.03 eV  (loss of methane)